Calculated reactions, lowest barriers found (gas phase, no zero-point energy; machine-learned potential, ±1.9 kJ/mol)

CS[C]C1=CC1

| product | barrier (kJ/mol) | reaction energy (kJ/mol) |
|---|---|---|
| CSC1=C2CC21 | 134 | -66 |
| C=[S+][C-]=C1CC1 | 154 | -6 |